Addition, calculated barrier and reaction energy (gas phase, electronic energies; relative to separate molecules; closed-shell steps only; machine-learned potential)

(barrier, reaction energy; kJ/mol)
BC.O=Cc1ccco1>>CBC1(C=O)CC=CO1  32 ± 3  -55 ± 3
COCC=O.NN>>COCC(O)NN  133 ± 2  -70 ± 2
Cl.N#CC=O>>N#CC(O)Cl  134 ± 2  -47 ± 1
C=P.O=CC(F)(F)F>>C=POCC(F)(F)F  156 ± 2  -152 ± 2
CSc1ccco1.[SiH4]>>CSC1([SiH3])C=CCO1  161 ± 3  -33 ± 2
CC(=O)O.O=Cc1ccc(F)cc1>>C=C(O)OC(O)c1ccc(F)cc1  170 ± 4  +85 ± 4
C=CO.O=CBr>>C=COC(O)Br  170 ± 2  -28 ± 2
C=P.CC(=O)OC=O>>C=POCOC(C)=O  172 ± 2  -99 ± 2
C/C=C1/CCN1.C=C=NCS>>C=CC1(C/C=N/CS)CCN1  179 ± 3  -116 ± 3
Cl.N#Cc1ccco1>>N#CC1=CCC(Cl)O1  179 ± 2  -1 ± 2
C#[N+][O-].C[Si](C)(C)C=O>>C[Si](C)(C=O)C/C=N\O  181 ± 3  -146 ± 3
C#[N+][O-].CSC=O>>[CH2-]/[S+]=C\O/C=N\O  184 ± 2  +125 ± 2
BO.O=[N+]([O-])c1ccco1>>[O-]/[N+](OBO)=C1\CC=CO1  185 ± 3  -155 ± 3
C=CC(=C)OC.O=CCF>>C=CC(CC(=O)CF)OC  186 ± 3  -95 ± 3
NC(=O)c1ccco1.P>>NC(=O)[C@H]1C=C[C@H](P)O1  187 ± 3  -10 ± 3
FC(F)c1ccco1.P>>FC(F)C1(P)C=CCO1  187 ± 3  -21 ± 3
CP(C)c1ccco1.c1c[nH]cn1>>CP(C)C1=C[C@H]([C@@H]2C=NC=N2)CO1  203 ± 4  +38 ± 4
C=CC(=C)OC.CP(C)C=O>>C=C(OC)C(C)C(=O)P(C)C  204 ± 3  -119 ± 3
COC(=O)c1ccco1.[SiH4]>>CO/C(O)=C1\OC=CC1[SiH3]  232 ± 3  +79 ± 3
NN.O=Cc1ccc(Cl)cc1>>NNC1(Cl)C=CC(C=O)=CC1  236 ± 3  +32 ± 3
C=CC(=C)OC.C=O>>C=CC(C)(C=O)OC  237 ± 2  -96 ± 1
NO.O=Cc1ccco1>>NO[C@H]1C=CO[C@@H]1C=O  253 ± 3  +19 ± 3
CC(=O)Oc1ccco1.CO>>CO[C@H]1C=CO[C@@H]1OC(C)=O  263 ± 2  -24 ± 2
NC(=O)c1ccco1.P>>NC(OP)c1ccco1  287 ± 3  +10 ± 3
FC(F)(Cl)CBr.O=C1C/C1=C\Cl>>O=C1C[C@]1(CCl)[C@@H](Br)C(F)(F)Cl  368 ± 4  -129 ± 4